Calculated relative energies of isomers, eV (gas phase, no zero-point energy; best shapes found; ±0.03 eV)

| isomer | energy |
|---|---|
| C/C=C(/C=S)C(C)N | 0.00 |
| C=C/C(=C\S)C(C)N | 0.18 |
| CC[C@@]1(C=S)C[C@@H]1N | 0.43 |
| C=C/C(=C/[S-])C(C)[NH3+] | 0.65 |

| isomer | energy |
|---|---|
| CC1(C(N)=O)C=CC=NC1 | 0.00 |
| CN1C=CC=C(C(N)=O)C1 | 0.10 |
| C=C(/C=C\C=N\C)C(N)=O | 0.86 |
| C[N+]1=CC=CC(C(=N)[O-])C1 | 1.69 |